Computed reactant, transition state and product (electronic energies, gas phase; ±0.6 kcal/mol)

CNCC(CC=O)NO → C=CO.CNC/C=N/O

Start (Å)
C -1.9 0.5 2.1
N -1.1 -0.3 1.2
C -0.8 0.5 -0.1
C 0.1 -0.3 -1.0
C 1.2 -1.0 -0.3
C 1.9 -0.2 0.7
O 2.1 1.0 0.6
N 0.5 0.6 -2.0
O 1.3 -0.1 -3.0
H -1.3 1.4 2.4
H -2.1 -0.1 3.0
H -2.8 0.8 1.7
H -1.5 -1.1 1.0
H -1.8 0.7 -0.6
H -0.3 1.4 0.2
H -0.5 -1.1 -1.5
H 1.9 -1.4 -1.0
H 0.8 -1.9 0.3
H 2.3 -0.6 1.7
H 1.2 1.2 -1.6
H 0.9 0.1 -3.8

Saddle point (Å), 41 kcal/mol above the start
C -2.1 0.1 2.1
N -1.2 -0.5 1.1
C -0.9 0.4 0.0
C -0.1 -0.2 -1.0
C 1.6 -1.1 -0.1
C 2.0 0.1 0.4
O 2.3 1.1 -0.3
N 0.5 0.7 -1.9
O 1.1 -0.0 -2.9
H -1.6 0.9 2.6
H -2.4 -0.6 2.9
H -3.0 0.5 1.7
H -1.6 -1.3 0.7
H -1.8 0.8 -0.5
H -0.4 1.3 0.4
H -0.4 -1.1 -1.4
H 2.0 -1.4 -1.1
H 1.3 -1.9 0.6
H 1.8 0.3 1.5
H 1.5 1.1 -1.2
H 1.3 0.6 -3.6

Product (Å), 13 kcal/mol from the start
C -2.9 -0.2 1.6
N -2.2 -0.7 0.4
C -1.5 0.4 -0.3
C -0.8 -0.2 -1.4
C 3.2 -0.6 0.7
C 3.1 0.8 0.7
O 2.2 1.5 0.1
N 0.5 -0.0 -1.6
O 1.0 -0.6 -2.7
H -2.2 0.2 2.3
H -3.5 -0.9 2.0
H -3.6 0.7 1.4
H -2.9 -1.1 -0.2
H -2.2 1.2 -0.6
H -0.8 0.8 0.4
H -1.3 -0.8 -2.2
H 2.5 -1.2 0.1
H 4.0 -1.1 1.2
H 3.8 1.4 1.3
H 1.6 1.0 -0.4
H 1.9 -0.4 -2.7

Bond lengths, start to saddle to product (Å; atoms in order): C4-C5 1.53, 2.11, 4.53; N8-H20 1.02, 1.29, 1.90; O7-H20 2.34, 1.19, 0.97